[R]CN with formonitrile oxide (addition): computed barriers against R (gas phase, no zero-point energy; relative to separate molecules; lowest routes found)

R = cyclobutyl: C#[N+][O-].NCC1CCC1 → O/N=C\NCC1CCC1

barrier, reaction energy (kcal/mol)
R = methylsulfinyl, 19.7 ± 0.6, -32.6 ± 0.6
R = acetyl, 16.1 ± 0.6, -34.8 ± 0.6
R = cyanomethyl, 18.0 ± 0.6, -34.5 ± 0.6
R = bromo, 21.3 ± 0.4, -30.8 ± 0.4
R = methylthio, 19.5 ± 0.5, -32.2 ± 0.5
R = cyclobutyl, 15.7 ± 0.6, -33.8 ± 0.6
R = H, 16.2 ± 0.4, -33.5 ± 0.3
R = carboxy, 20.2 ± 0.6, -32.5 ± 0.6
R = 4-methylphenyl, 16.6 ± 0.8, -34.0 ± 0.8
R = dimethylphosphino, 16.8 ± 0.6, -33.3 ± 0.6
R = 4-methoxyphenyl, 15.1 ± 0.9, -34.1 ± 0.9
R = isopropyl, 15.8 ± 0.6, -33.7 ± 0.6